Lowest calculated barriers found (gas phase, no zero-point energy; relative to separate molecules; ±4 kJ/mol)

Start: BrCc1ccco1.c1ccoc1

| product | barrier (kJ/mol) | reaction energy (kJ/mol) |
|---|---|---|
| BrCC1=C[C@@H]2[C@H](O1)[C@@H]1C=C[C@H]2O1 | 125 | 7 |
| BrC[C@@]12OC=C[C@@H]1[C@H]1C=C[C@@H]2O1 | 127 | 6 |
| Br/C=C1\OC=C[C@@H]1[C@H]1C=COC1 | 213 | 51 |
| BrCc1ccc(C2C=CCO2)o1 | 214 | -22 |
| BrCc1cc(C2C=CCO2)co1 | 241 | -15 |
| Br[C@@H](c1ccco1)[C@@H]1C=CCO1 | 245 | -18 |